Calculated reactions (gas phase, no zero-point energy; closed-shell steps only)

C/[C:1](=C\[PH2:2])C[CH:3]=[S:4]>>C[C@:1]1(C=[PH:2])C[C@H:3]1[SH:4]
broken P2-H5; formed C1-C3, S4-H5
barrier 32 ± 1 kcal/mol

C/C(=[CH:1]\P)[CH2:2][CH:3]=[S:4]>>CC1=[CH:2][CH2:3][S:4][CH:1]1P
broken C2-H5; formed C1-S4, C3-H5
barrier 44 ± 1 kcal/mol

C/[C:1](=[CH:2]\P)[CH2:3]C=[S:4]>>C[C@H:1]1[C@@H:2](P)[S:4]C=[CH:3]1
broken C3-H5; formed C1-H5, C2-S4
barrier 55 ± 1 kcal/mol

P/[CH:2]=C(/C[CH:3]=[S:4])[CH3:1]>>P[CH:2]1C(=[CH2:1])C[CH2:3][S:4]1
broken C1-H5; formed C2-S4, C3-H5
barrier 56 ± 2 kcal/mol

C/C(=[CH:1]\P)[CH2:2][CH:3]=S>>CC([CH:1](P)[CH:3]=S)=[CH2:2]
broken C2-C3; formed C1-C3
barrier 57 ± 1 kcal/mol

C[C@@H:1]1N=C[C@@H:2]2[O:3][C@H:4]12>>C/[CH:1]=N\C=[CH:2]/[CH:4]=[O:3]
broken C1-C4, C2-O3
barrier 45 ± 2 kcal/mol

C[C@@H]1N=C[C@@H:1]2O[C@H:2]12>>CC1N=C[CH-:1][O+]=[CH:2]1
broken C1-C2
barrier 52 ± 2 kcal/mol

C1=[N:3][C@@H:2]([CH3:1])[C@H]2O[C@@H]12>>C([C@@H]1O[C@@H]1[CH:2]=[CH2:1])=[NH:3]
broken C1-H4, C2-N3; formed N3-H4
barrier 69 ± 1 kcal/mol

CO[C@@:2]1(C=[CH2:1])[C@@](C)(F)[C@@H:3]1[SH:4]>>CO/[C:2](=C\[CH3:1])C(C)(F)[CH:3]=[S:4]
broken C2-C3, S4-H5; formed C1-H5
barrier 31 ± 1 kcal/mol

C=C[C@@]1(OC)[C@@H:1]([SH:2])[C@:3]1(C)F>>C=C[C@@](OC)([CH:1]=[S:2])[C@@H:3](C)F
broken C1-C3, S2-H4; formed C3-H4
barrier 60 ± 1 kcal/mol

CO[C@@:3]1([CH:2]=[CH2:1])[C@@](C)(F)[C@@H:4]1[SH:5]>>CO[C:3]1(C(C)(F)[CH:4]=[S:5])[CH2:1][CH2:2]1
broken C3-C4, S5-H6; formed C1-C3, C2-H6
barrier 63 ± 2 kcal/mol

C#CC1=NC[CH:1]([Cl:2])[CH2:3]1>>C#CC1=NC[CH:1]=[CH:3]1.[ClH:2]
broken C1-Cl2, C3-H4; formed Cl2-H4
barrier 56 ± 1 kcal/mol

C#CC1=[N:1][CH2:2]C(Cl)C1>>C#C[C-]1CC(Cl)[CH:2]=[NH+:1]1
broken C2-H3; formed N1-H3
barrier 70 ± 1 kcal/mol

C#C[C:1]1=N[CH2:2][CH:3](Cl)C1>>C#C[C@:1]1(N=[CH2:2])C[C@@H:3]1Cl
broken C2-C3; formed C1-C3
barrier 72 ± 2 kcal/mol

ClC1CC(C#[CH:1])=N[CH2:2]1>>ClC1CC(=C=[CH2:1])N=[CH:2]1
broken C2-H3; formed C1-H3
barrier 86 ± 1 kcal/mol